Calculated relative energies of isomers, kJ/mol (electronic energies, gas phase; best shapes found; machine-learned potential, ±3 kJ/mol)

CCC1COP(=O)(OC)O1 < C/C=C/OP(=O)(OC)OC < C/C=C/OP1(O)(OC)CO1 < C/C=C1/OP1(O)(OC)OC
0, 74, 278, 281

---

CC(C)(C)/C=C/C[N+](=O)[O-] < C=CC(ON=O)C(C)(C)C < CC(C)(C)/C=C/CON=O < CC(C)(C)/C=C/C=[N+](\[O-])O < CC(C)(C)/C=C/C=[N+](/[O-])O
0, 9, 12, 29, 34

---

CC/C=C/CS(C)(=O)=O < CCC/C=C\S(C)(=O)=O < CS(=O)(=O)CCC1CC1 < C=S1(=O)CCC(CC)O1 < CC/C=C/C=S(C)(=O)O < C=S(=O)(O)C/C=C/CC < C=S(C)(=O)O/C=C/CC
0, 20, 33, 151, 185, 197, 237

---

ClCC1CC=CCC1 < C=CCC/C=C/CCl ≈ C=CCC(C=C)CCl
0, 98, 98